[1,3] hydrogen shift, calculated reaction energy and barrier (gas phase, electronic energies; closed-shell steps only)

(reaction energy, barrier; kcal/mol)
C/C=C(/N)C(C)(O)O>>CCC(=N)C(C)(O)O  -6 ± 1  68 ± 1
O=C1CN=CON1>>OC1=CN=CON1  19 ± 1  71 ± 1
[BH3-][S+](C)C(=O)C[N+](=O)[O-]>>[BH3-][S+](C)C(=O)/C=[N+](/[O-])O  5 ± 1  56 ± 1
CCOC(N)/C=C(/P)N=O>>CCOC(N)/C=C(/[PH-])[NH+]=O  13 ± 2  30 ± 1
C/C=N/C(F)(S)OC>>C/C=[NH+]/C(F)([S-])OC  16 ± 1  30 ± 1
C=C=C(O)N(O)C(C)=O>>C=CC(=O)N(O)C(C)=O  -38 ± 1  39 ± 1
C/C(F)=[O+]/C(C)(C)C>>C=C(F)[OH+]C(C)(C)C  32 ± 1  78 ± 1
CC(=O)C(C)CCN>>C=C(O)C(C)CCN  9 ± 1  70 ± 1
CC1=C(O)NC(N)[SiH2]1>>CC1=C([OH2+])[N-]C(N)[SiH2]1  71 ± 1  74 ± 1
CC(=O)CC1(C)C[SiH2]1>>C/C(O)=C/C1(C)C[SiH2]1  9 ± 1  72 ± 1
CCOC/C(O)=C\N>>CCOCC(=O)CN  -8 ± 1  61 ± 1
C=C=N/N=C/NC>>C=C=NN/C=N/C  7 ± 1  55 ± 1
O=C1CC(P)CCS1>>OC1=CC(P)CCS1  14 ± 1  67 ± 1
CC1=NOCN1>>C=C1NCON1  18 ± 1  74 ± 1
C=c1cc(O)o/c1=C\O>>C=C1CC(=O)O/C1=C\O  -18 ± 1  63 ± 1